Addition, calculated (gas phase, electronic energies; relative to separate molecules; closed-shell steps only; from a machine-learned potential)

barrier, reaction energy in kcal/mol
O=CC1=CCC1.OCCP | O=CC1(C(P)CO)CCC1 | 87 ± 1 | -25 ± 1
C#C/C=C/N.NC1=CC(Cl)N1 | N/C=C/C=C/[C@@H]1C(N)=N[C@@H]1Cl | 30 ± 1 | -53 ± 1
C=CN1NC1S.NC#CCON | C=CN1N[C@@H]1S[C@H]([C]N)CON | 31 ± 1 | -10 ± 1
C#CC.O=C1NC1C=S | C=C=C[C@@]1(O)N[C@@H]1C=S | 31 ± 1 | -18 ± 1
CC(S)NCS.CC/C=C/ON | CCC[C@@H](ON)[C@H](S)N[C@H](C)S | 88 ± 1 | -24 ± 1
C=C=CC(C)Cl.CC(S)CS | C[C@H](Cl)/C=C/CSC[C@@H](C)S | 57 ± 1 | -35 ± 1
CCC1=CC1S.NC1(Cl)N=C1O | CC[C@@]1(N2C(=O)[C@@]2(N)Cl)C[C@H]1S | 19 ± 1 | -51 ± 1
C=CCC(N)P.Cc1ncoc1Cl | C=CC[C@@H](N)P[C@H]1N=C(C)[C@H](Cl)O1 | 41 ± 1 | -14 ± 1
C#COC(C)N.CC(=O)N(C)O | C=C(O/C=C/OC(C)N)N(C)O | 55 ± 1 | -5 ± 1
C=CC1=CNC1.S=CN1CS1 | C=C=C1CNC1SCN1CS1 | 36 ± 1 | -5 ± 1
C=CCC=C.ClCBC1=CC1 | C=C/C=C\CC1(BCCl)CC1 | 18 ± 1 | -52 ± 1
O=C=C1SC1Br.OCC1OCO1 | O/C(OCC1OCO1)=C1\SC1Br | 29 ± 1 | -18 ± 1
C1=C2NSOC12.O=CCC(=S)Cl | O=C/C=C(\Cl)S[C@@]12C[C@@H]1OSN2 | 10 ± 1 | -60 ± 1
CC(C#N)CS.OCC=S | CC(CS)C(=N)OCC=S | 53 ± 1 | -7 ± 1
C=C(F)N=O.NCN1CC1Cl | C/C(F)=N\O[C@@H](N)N1C[C@H]1Cl | 35 ± 2 | -44 ± 1
Clc1coc(Cl)n1.Cn1c(N)coc1=N | Cn1c(N[C@@H]2O[C@@H](Cl)N=C2Cl)coc1=N | 59 ± 1 | -11 ± 1
C=C1SC(C)S1.N/C(S)=N\O | C[C@H]1S[C@@](C)(N(O)C(N)=S)S1 | 17 ± 1 | -25 ± 1
C/N=C/C(=N)Cl.O=C(O)C1=NS1 | CNC(OC(=O)C1=NS1)C(=N)Cl | 8 ± 1 | -10 ± 1
CCC1=CC1S.NC1(Cl)N=C1O | C/C=C1/[C@@H](S)[C@@H]1N1[C@@H](O)[C@]1(N)Cl | 37 ± 1 | -31 ± 1
FSC1=C(Br)C1.NC(N)=CC=O | NC(N)=C[C@@H](O)[C@]1(SF)C=C1Br | 39 ± 1 | -2 ± 1
CC1C(S)=C1Cl.N=CC(=O)ON | C[C@@H]1C(Cl)=C1S[C@](O)(C=N)ON | 33 ± 1 | -2 ± 1
C=NSCN=S.O[C@@H](P)[C@@H]1CN1 | P[C@H](OCNSCN=S)[C@@H]1CN1 | 45 ± 2 | -17 ± 2
C#CC(=N)C=N.C=C1NNP1C | C=C(CC1=NNP1C)C(=N)C=N | 23 ± 1 | -51 ± 1
C=C/N=C/N=O.S=COC1CO1 | C=CN(/C=N\O)C1(OC=S)CO1 | 41 ± 2 | -33 ± 2
C[C@@H](N)[C@H](O)Br.OC=C=C=CF | C[C@@H](N)[C@@H](Br)OC(=C\F)/C=C/O | 51 ± 1 | -37 ± 1